[R]C=CC[SiH3]: computed barriers for 22 substituents R (gas phase, no zero-point energy; closed-shell steps only; lowest routes found; ±0.4 kcal/mol)

R = trimethylsilyl: C[Si](C)(C)/C=C/C[SiH3] → C[Si](C)(C)CC1C[SiH2]1

| R | barrier relative to R = H (kcal/mol) | reaction energy (kcal/mol) |
|---|---|---|
| dihydroxyboryl | 1.4 | 12.2 |
| isopropenyl | 4.4 | 14.8 |
| ethyl | 0.8 | 10.9 |
| cyclopropyl | 8.5 | 11.8 |
| methoxymethyl | 7.4 | 9.8 |
| H | 0.0 | 9.4 |
| cyanomethyl | 8.2 | 9.5 |
| propargyl | 1.5 | 10.1 |
| mercapto | 1.8 | 10.0 |
| fluoromethyl | 1.5 | 9.7 |
| fluoro | 7.9 | 7.9 |
| hydroxymethyl | 1.4 | 10.5 |
| ethynyl | 3.3 | 13.2 |
| aminomethyl | 2.2 | 10.9 |
| chloromethyl | 1.5 | 9.9 |
| chloro | 2.0 | 7.8 |
| vinyl | 6.4 | 15.2 |
| trifluoromethyl | 1.9 | 7.9 |
| silyl | 1.3 | 11.8 |
| isopropyl | 6.9 | 10.9 |
| dimethylamino | 4.0 | 14.4 |
| trimethylsilyl | 0.4 | 12.0 |
(R = H: 54.1 kcal/mol)